[4+2] cycloaddition, calculated (gas phase, electronic energies; relative to separate molecules; machine-learned potential, ±0.7 kcal/mol)

barrier, reaction energy in kcal/mol
C#CCc1ccccc1.C1=CCC=C1 → C1=C[C@@H]2C[C@H]1C=C2Cc1ccccc1: 22.4, -33.8
C#CP(C)C.c1ccoc1 → CP(C)C1=C[C@@H]2C=C[C@H]1O2: 25.8, -11.3
C#CN(C)C.c1ccoc1 → CN(C)C1=C[C@@H]2C=C[C@H]1O2: 28.6, -18.5
C#CCC#N.c1c[nH]cn1 → C#CCC1=N[C@@H]2N=C[C@H]1N2: 36.5, +19.6
C#CF.Nc1ccccc1 → N[C@]12C=C[C@H](C=C1)C=C2F: 37.4, -15.2
C#CB(O)O.c1ccncc1 → OB(O)C1=CN2C=CC1C=C2: 48.6, +15.6